Calculated relative energies of isomers, eV (electronic energies, gas phase; best shapes found; from a machine-learned potential)

| isomer | energy |
|---|---|
| O=C(COC(F)(F)F)OCCO | 0.00 |
| OC1(COC(F)(F)F)OCCO1 | 0.13 ± 0.04 |
| OCCO/C(O)=C\OC(F)(F)F | 1.15 ± 0.04 |

| isomer | energy |
|---|---|
| COCC(=O)OC | 0.00 |
| COCOCC=O | 0.80 ± 0.01 |
| COC1(O)COC1 | 1.10 ± 0.01 |
| COCC1(O)CO1 | 1.23 ± 0.01 |
| CO/C=C(/O)OC | 1.35 ± 0.01 |

| isomer | energy |
|---|---|
| CC(O)CC(=O)S | 0.00 |
| CC(O)CC(O)=S | 0.17 ± 0.02 |
| C[C@@H]1C[C@](O)(S)O1 | 0.90 ± 0.02 |

| isomer | energy |
|---|---|
| C=C/C=C/C(=O)Br | 0.00 |
| O=C=C[C@@H]1C[C@@H]1Br | 1.02 ± 0.02 |
| O=C(Br)[C@H]1[C@@H]2C[C@@H]21 | 1.25 ± 0.02 |
| O/C(Br)=C\C1=CC1 | 2.14 ± 0.02 |
| O[C@@]1(Br)[C@H]2[C@@H]3C[C@@]321 | 4.11 ± 0.02 |